Calculated reaction energies (gas phase, electronic energies; reactants and products apart; closed-shell steps only)

Reactions of COCCC(=O)OC(=O)CCF

| product | reaction energy (kcal/mol) | kind |
|---|---|---|
| COCCC(=O)O.O=C=CCF | +23.5 ± 0.8 |  |
| C=CC(=O)OC(=O)CCOC.F | +11.8 ± 0.8 | loss of hydrogen fluoride |
| COCCC(=O)O/C(O)=C/CF | +14.7 ± 0.8 | [1,3] hydrogen shift |
| COC/C=C(\O)OC(=O)CCF | +15.2 ± 0.8 | [1,3] hydrogen shift |


Reactions of O=C(CCO)OC(=O)CCO

| product | reaction energy (kcal/mol) | kind |
|---|---|---|
| O=C(O)CCOC(=O)CCO | -15.6 ± 0.4 |  |
| O=C(CCO)OC1(O)CCO1 | +11.9 ± 0.4 |  |
| O=C(CCO)O/C(O)=C/CO | +14.7 ± 0.5 | [1,3] hydrogen shift |
| O=C(CCO)OCCO.[C-]#[O+] | +12.1 ± 0.4 | loss of carbon monoxide |


Reactions of CC(=O)OC(=O)C[SiH3]

| product | reaction energy (kcal/mol) | kind |
|---|---|---|
| C=C(O[SiH3])OC(C)=O | -3.1 ± 0.6 | [1,3] shift of a group |
| CC(=O)O.O=C=C[SiH3] | +16.2 ± 0.6 | loss of acetic acid |
| C=C=O.O=C(O)C[SiH3] | +24.3 ± 0.6 | loss of ketene |
| CC1O[SiH2]CC(=O)O1 | -28.4 ± 0.6 |  |
| CC(=O)O/C(O)=C/[SiH3] | +13.6 ± 0.6 | [1,3] hydrogen shift |
| C=C(O)OC(=O)C[SiH3] | +18.6 ± 0.6 | [1,3] hydrogen shift |


Reactions of C=C1ON(C)C1=C=O.S=C1CCP1

| product | reaction energy (kcal/mol) | kind |
|---|---|---|
| CN1OC2=C1C(=O)SC1(CCP1)C2 | -58.4 ± 0.9 | [4+2] cycloaddition |
| CN1OC2=C1C(=O)C1(CCP1)SC2 | -55.1 ± 0.9 | [4+2] cycloaddition |


Reactions of OCNCC(S)S

| product | reaction energy (kcal/mol) | kind |
|---|---|---|
| O.SC1CNCS1 | -4.0 ± 0.5 | loss of water |
| C=O.NCC(S)S | +17.7 ± 0.5 | loss of formaldehyde |
| OCNCC=S.S | +20.4 ± 0.5 | loss of hydrogen sulfide |
| C=NCC(S)S.O | +12.0 ± 0.5 | loss of water |
| C=C(S)S.NCO | +16.2 ± 0.5 |  |
| CNCO.S=CS | +18.5 ± 0.5 |  |


Reactions of CC(=O)OC(=O)Cc1ccccc1

| product | reaction energy (kcal/mol) | kind |
|---|---|---|
| CC(=O)O/C(O)=C\c1ccccc1 | +15.0 ± 0.5 | [1,3] hydrogen shift |
| C[C@]12OC(=O)CC3=C[C@H]1C=C[C@@H]3O2 | +64.2 ± 0.6 |  |
| CC(=O)OC(=O)/C=C1/C=CC=CC1 | +26.9 ± 0.6 | hydrogen shift |
| CC(=O)OC(=O)C=C1C=CCC=C1 | +25.1 ± 0.5 | [1,5] hydrogen shift |